Calculated reactions, lowest barriers found (gas phase, electronic energies; reactants and products apart; closed-shell steps only; from a machine-learned potential)

{"reactant": "CN1CC=NC(=O)C1", "reactions_kcal_mol": [{"product": "C=CN=C=O.C=NC", "reaction_energy": 19.6, "barrier": 54.6, "error": 0.6, "type": "retro-[4+2] cycloaddition"}, {"product": "C=[N+]1CCN=C([O-])C1", "reaction_energy": 33.6, "barrier": 58.2, "error": 0.6, "type": "[1,4] hydrogen shift"}, {"product": "C=NC/C=N\\C(=C)O", "reaction_energy": 23.7, "barrier": 61.8, "error": 0.6}, {"product": "C[N+]1=CC([O-])=NCC1", "reaction_energy": 22.9, "barrier": 62.4, "error": 0.6, "type": "hydrogen shift"}, {"product": "CN1C=CN=C(O)C1", "reaction_energy": -4.1, "barrier": 67.2, "error": 0.6, "type": "[1,5] hydrogen shift"}, {"product": "CN1C=C(O)N=CC1", "reaction_energy": 8.1, "barrier": 72.4, "error": 0.6, "type": "[1,3] hydrogen shift"}, {"product": "C=NCC(C)N=C=O", "reaction_energy": -7.4, "barrier": 84.8, "error": 0.6}]}
{"reactant": "CC1COBS1", "reactions_kcal_mol": [{"product": "CC1C=[O+][BH2-]S1", "reaction_energy": 46.0, "barrier": 71.2, "error": 0.4, "type": "hydrogen shift"}, {"product": "BOCC(C)=S", "reaction_energy": 43.3, "barrier": 71.3, "error": 0.4}, {"product": "C=CCOBS", "reaction_energy": 21.2, "barrier": 74.3, "error": 0.5}, {"product": "C/C=C/OBS", "reaction_energy": 17.1, "barrier": 79.9, "error": 2.0}, {"product": "B=O.CCC=S", "reaction_energy": 38.0, "barrier": 80.0, "error": 0.5}, {"product": "B=O.CC(C)=S", "reaction_energy": 33.1, "barrier": 80.1, "error": 0.5}]}
{"reactant": "C/C=C(/C)C(C)[SiH3]", "reactions_kcal_mol": [{"product": "C=C/C(C)=C/C.[SiH4]", "reaction_energy": 25.9, "barrier": 58.0, "error": 0.5}, {"product": "C.C=C/C(C)=C\\[SiH3]", "reaction_energy": 16.5, "barrier": 81.3, "error": 2.1, "type": "loss of methane"}, {"product": "C[C@H]([SiH3])[C@@H]1C[C@H]1C", "reaction_energy": 7.7, "barrier": 81.7, "error": 2.1}]}
{"reactant": "C=C1OC[C@H](F)[C@@]1(C)OC", "reactions_kcal_mol": [{"product": "C=O.CC1=C(C)C(F)CO1", "reaction_energy": 5.7, "barrier": 47.2, "error": 0.7, "type": "loss of formaldehyde"}, {"product": "C=C1OC=CC1(C)OC.F", "reaction_energy": 13.5, "barrier": 67.5, "error": 0.7, "type": "loss of hydrogen fluoride"}, {"product": "C#C[C@](C)(OC)[C@@H](F)CO", "reaction_energy": 28.4, "barrier": 88.1, "error": 0.7}, {"product": "CO[C@]1(C)[C@]2(F)CO[C@@]21C", "reaction_energy": 35.2, "barrier": 92.2, "error": 2.1}]}
{"reactant": "C=C=CC(OC)SC", "reactions_kcal_mol": [{"product": "C=C/C=C/OC.C=S", "reaction_energy": 9.6, "barrier": 39.1, "error": 0.6}, {"product": "C=C/C=C/SC.C=O", "reaction_energy": -5.9, "barrier": 46.0, "error": 0.6, "type": "loss of formaldehyde"}, {"product": "C#C/C=C/OC.CS", "reaction_energy": 19.1, "barrier": 53.4, "error": 0.6, "type": "loss of methanethiol"}, {"product": "C=C=C=CSC.CO", "reaction_energy": 21.3, "barrier": 70.0, "error": 0.6, "type": "loss of methanol"}, {"product": "C=C=CC=S.COC", "reaction_energy": 20.5, "barrier": 77.2, "error": 0.6}]}
{"reactant": "C=C=CSC.COCl", "reactions_kcal_mol": [{"product": "CO/C(=C\\SC)CCl", "reaction_energy": -69.4, "barrier": 22.1, "error": 0.6}, {"product": "C=C(Cl)C(OC)SC", "reaction_energy": -66.0, "barrier": 36.9, "error": 2.1}]}